Lowest calculated barriers found (gas phase, electronic energies; products apart; from a machine-learned potential)

CCN/C(CO)=C(/C)[SiH3]
* CC/[NH+]=C(\C[O-])C(C)[SiH3], Ea = 186 ± 3 kJ/mol   ΔE = 157 ± 3 kJ/mol  ([1,4] hydrogen shift)
* CC/N=C(\CO)C(C)[SiH3], Ea = 231 ± 3 kJ/mol   ΔE = -8 ± 3 kJ/mol  ([1,3] hydrogen shift)
* C=C([SiH3])C(=C)NCC.O, Ea = 297 ± 3 kJ/mol   ΔE = 28 ± 3 kJ/mol  (loss of water)
* CC.CC(=[SiH2])C(=N)CO, Ea = 320 ± 9 kJ/mol   ΔE = 112 ± 3 kJ/mol  (loss of ethane)